Computed reactions and their energies (electronic energies, gas phase; products apart; closed-shell steps only; machine-learned potential, ±0.03 eV)

reactant: O/N=C1/OP(F)SC1O
product: O/N=C(\C=S)OP(O)F
reaction energy: -0.06 eV

reactant: O/N=C1/OP(F)SC1O
product: O=C/C(=N\O)OP(F)S
reaction energy: +0.58 eV

reactant: O/N=C1/OP(F)SC1O
product: O.O=NC1=CSP(F)O1
reaction energy: +1.00 eV

reactant: O/N=C1/OP(F)SC1O
product: O/C=C1\OP(F)SN1O
reaction energy: +0.94 eV

reactant: O/N=C1/OP(F)SC1O
product: O=N/C(=C/O)OP(F)S
reaction energy: +1.00 eV

reactant: O/N=C1/OP(F)SC1O
product: [O-]/[NH+]=C1/OP(F)SC1O
reaction energy: +0.62 eV

reactant: CC(C)OC#CNN
product: C=CC.NNC=C=O
reaction energy: -0.38 eV

reactant: CC(C)OC#CNN
product: C=CC.NNC#CO
reaction energy: +0.90 eV

reactant: CC(C)OC#CNN
product: C/C=[O+]/[C-]=C(\C)NN
reaction energy: +1.50 eV

reactant: B[C@@H](OC)[C@H](C)OC
product: C=COC.[BH2-]=C[OH+]C
reaction energy: +3.12 eV

reactant: B[C@@H](OC)[C@H](C)OC
product: B/C(=C/C)OC.CO
reaction energy: +0.19 eV